[1,4] hydrogen shift, calculated (gas phase, electronic energies; closed-shell steps only; machine-learned potential, ±0.5 kcal/mol)

(barrier; kcal/mol)
NC(=O)C=[NH2+] → N=CC(=[NH2+])O: 9.7
C=C=C(OC)C(=S)CC → C=C/C([O+]=C)=C(\[S-])CC: 41.3
CO/C([O-])=C/C#N → [CH2-]OC(=O)CC#N: 49.0
[NH2+]=Cc1cccs1 → N=Cc1ccc[sH+]1: 54.4
N=C/C(=C\Br)OCF → N=C[C-](CBr)/[O+]=C\F: 59.1
N=CC1=CCBC1 → [NH2+]=CC1=CC[BH-]=C1: 74.4